Computed barriers for different R in [R]C(C=C)OC=N (gas phase, electronic energies; products apart; closed-shell steps only; lowest routes found; machine-learned potential, ±0.6 kcal/mol)

R = propargyl: C#CCC(C=C)OC=N → C#CCC=C=C.NC=O

| R | barrier (kcal/mol) | reaction energy (kcal/mol) |
|---|---|---|
| isopropyl | 56.8 | +14.5 |
| hydroxy | 58.6 | +23.9 |
| ethynyl | 63.6 | +10.2 |
| methyl | 58.6 | +15.1 |
| propargyl | 59.6 | +15.7 |
| methylsulfonyl | 62.5 | +14.1 |
| amino | 55.2 | +20.7 |
| fluoromethyl | 60.3 | +14.4 |
| dimethylphosphino | 59.0 | +11.1 |
| methoxymethyl | 60.0 | +14.2 |
| fluoro | 63.0 | +24.0 |
| carbamoyl | 58.0 | +11.8 |
| mercapto | 56.9 | +15.9 |
| acetamido | 51.9 | +16.1 |
| methylthio | 57.3 | +12.5 |
| methylsulfinyl | 59.5 | +14.3 |
| chloromethyl | 60.0 | +14.8 |
| 2-thienyl | 53.7 | +11.0 |
| chloro | 69.5 | +17.3 |
| ethyl | 57.6 | +14.9 |